Computed reactions, easiest found (gas phase, no zero-point energy; relative to separate molecules; products apart, ions in contact; closed-shell steps only; from a machine-learned potential, ±0.8 kcal/mol)

# C1=CCC=C1.CS(=O)(=O)OCc1ccco1
→ CS(=O)(O)(OCc1ccco1)C1=CC=CC1: energy change 51.2 kcal/mol, barrier 77.8 kcal/mol

# C1=CCC=C1.COS(C)(=O)=O
→ COS(=O)(=O)CC1C=CCC1: energy change -18.8 kcal/mol, barrier 52.4 kcal/mol
→ C=S(=O)(OC)OC1C=CCC1: energy change 35.3 kcal/mol, barrier 57.0 kcal/mol
→ CS(=O)(=O)OCC1C=CCC1: energy change -21.4 kcal/mol, barrier 59.3 kcal/mol
→ C=S(=O)(OC)OC1CC=CC1: energy change 35.0 kcal/mol, barrier 63.9 kcal/mol
→ COS1(C)(=O)OC2C=CC1C2: energy change 43.4 kcal/mol, barrier 64.2 kcal/mol
→ COS(C)(=O)(O)C1=CC=CC1: energy change 52.9 kcal/mol, barrier 76.9 kcal/mol
→ COS(=O)(=O)CC1CC=CC1: energy change -18.9 kcal/mol, barrier 79.9 kcal/mol

# C1=CCC=C1.CC(=O)COS(C)(=O)=O
→ CC(=O)COS(=O)(=O)CC1C=CCC1: energy change -18.9 kcal/mol, barrier 54.1 kcal/mol
→ C=S(=O)(OCC(C)=O)OC1C=CCC1: energy change 36.2 kcal/mol, barrier 60.1 kcal/mol

# C=[N+]=[N-].CS(=O)(=O)OCCC#N
→ CS(=O)(=O)OCCC1=NCN=N1: energy change -27.4 kcal/mol, barrier 23.0 kcal/mol
→ C=O.CS(=O)OCCC#N.N#N: energy change -34.0 kcal/mol, barrier 61.5 kcal/mol
→ C#[N+]N=S(C)([O-])(O)OCCC#N: energy change 69.0 kcal/mol, barrier 74.5 kcal/mol

# C=[N+]=[N-].C[Si](C)(C)COS(C)(=O)=O
→ C=[N+]=NC[Si](C)(C)C.CS(=O)(=O)[O-]: energy change 5.3 kcal/mol, barrier 57.2 kcal/mol

# C=[N+]=[N-].CS(=O)(=O)OCBr
→ CS1(=O)(OCBr)N=NCO1: energy change 24.8 kcal/mol, barrier 52.2 kcal/mol

# CBC.COS(C)(=O)=O
→ CO[SH](C)(=O)OB(C)C: energy change 7.9 kcal/mol, barrier 23.9 kcal/mol
→ CB(C)COS(C)(=O)=O.[H][H]: energy change 0.8 kcal/mol, barrier 30.2 kcal/mol
→ C.CB(C)OS(C)(=O)=O: energy change -54.6 kcal/mol, barrier 48.5 kcal/mol
→ COS1(C)(O)=[O+][BH-](C)C1: energy change 40.4 kcal/mol, barrier 82.2 kcal/mol

# CCO.CS(=O)(=O)OCC(F)F
→ CCOS(C)(=O)(O)OCC(F)F: energy change 34.6 kcal/mol, barrier 46.1 kcal/mol
→ CCOC.O=S(O)OCC(F)F: energy change 14.1 kcal/mol, barrier 75.1 kcal/mol
→ C.CCOS(=O)(=O)OCC(F)F: energy change -4.8 kcal/mol, barrier 97.6 kcal/mol